Easiest reactions found, calculated (gas phase, electronic energies; relative to separate molecules; closed-shell steps only; ±0.8 kcal/mol)

**CCO[SiH2]O.O[C@@H](P)[C@H]1CN1**
→ CCO[Si@H](O)NCC[C@@H](O)P: barrier 58.1 kcal/mol, ΔE = -57.8 kcal/mol